Calculated relative energies of isomers, kcal/mol (gas phase, electronic energies; best shapes found; machine-learned potential, ±0.7 kcal/mol)

C=C=C(Cl)C1SC(C)=C1C < C=C(CC#CC)/C(Cl)=C/S < C=C=C(C)[C@@H]1S[C@]1(Cl)C=C < C#C[C@@]1(C)[C@@H](S)[C@]1(Cl)C=C < C=C=C(C)C(S)C(Cl)=C=C
0.0, 0.9, 3.9, 17.4, 19.9